Computed activation energies (gas phase, no zero-point energy; closed-shell steps only; ±0.7 kcal/mol)

Start: CN/C=C/C(C)(S)CBr
* CNC(S)/C=C(/C)CBr, Ea = 33.5 kcal/mol  ([1,3] shift of a group)
* CN[C@@H](Br)C[C@@]1(C)CS1, Ea = 39.3 kcal/mol
* C=C(/C=C/NC)CBr.S, Ea = 50.1 kcal/mol  (loss of hydrogen sulfide)
* CNC[C@@H]1S[C@@]1(C)CBr, Ea = 63.1 kcal/mol
* CNC[C@@H]1S[C@]1(C)CBr, Ea = 63.3 kcal/mol
* C[NH2+]/C=[C-]/C(C)(S)CBr, Ea = 70.1 kcal/mol  ([1,3] hydrogen shift)
* CBr.CN/C=C/C(C)=S, Ea = 81.5 kcal/mol  (loss of bromomethane)

Start: C#CO/C(Br)=C(\O)OC=N
* C#CO/C(Br)=C(\[O-])OC=[NH2+], Ea = 11.3 kcal/mol  ([1,5] hydrogen shift)
* C#COC(Br)C(=O)O.C#N, Ea = 29.7 kcal/mol  (loss of hydrogen cyanide)

Start: CCN1OCC(C)(OC)S1
* C=O.CC/N=[S+]\[C-](C)OC, Ea = 43.2 kcal/mol  (retro-[3+2] cycloaddition)
* C/C=N/SC(C)(CO)OC, Ea = 53.7 kcal/mol
* CCN=S.COC1(C)CO1, Ea = 55.8 kcal/mol
* C=C1CON(CC)S1.CO, Ea = 69.1 kcal/mol  (loss of methanol)
* CCN1OC=C(C)S1.CO, Ea = 70.5 kcal/mol  (loss of methanol)
* C=O.CC[N-]OCC(C)=[SH+], Ea = 70.5 kcal/mol  (loss of formaldehyde)
* COC1(C)COCN(C)S1, Ea = 77.5 kcal/mol
* CCN1OCC(OC)CS1, Ea = 83.9 kcal/mol

Start: C=C=CC(F)(CC)CC(C)C
* C#C/C=C(/CC)CC(C)C.F, Ea = 62.2 kcal/mol  (loss of hydrogen fluoride)
* C#CC.CC/C(F)=C\C(C)C, Ea = 63.6 kcal/mol
* C#C/C=C(\CC)CC(C)C.F, Ea = 64.1 kcal/mol  (loss of hydrogen fluoride)
* CC(C)C[C@@]1(F)CC[C@H]2C[C@H]21, Ea = 75.5 kcal/mol

Start: NCCCN(S)OCN
* NCCCN=S.NCO, Ea = 40.5 kcal/mol
* NCCC/N=[SH]\OCN, Ea = 43.8 kcal/mol  ([1,2] shift of a group)
* C=N.NCCCN(O)S, Ea = 56.4 kcal/mol
* NCCCN=O.NCS, Ea = 61.1 kcal/mol
* C=CCN(S)OCN.N, Ea = 70.8 kcal/mol  (loss of ammonia)

Start: C=C=CC([SiH3])(C=O)CCl
* C=C=C/C(=C\O[SiH3])CCl, Ea = 28.4 kcal/mol  ([1,3] shift of a group)
* C#CCO/C=C(/[SiH3])CCl, Ea = 50.9 kcal/mol  ([3,3] sigmatropic shift)
* C#CC.O=C/C([SiH3])=C\Cl, Ea = 55.0 kcal/mol
* C#CC.O=C/C([SiH3])=C/Cl, Ea = 55.3 kcal/mol
* C#C/C=C(/CCl)C(O)[SiH3], Ea = 61.0 kcal/mol
* C#CC.O=C=C([SiH3])CCl, Ea = 62.3 kcal/mol